Isomers by computed energy, eV (gas phase, electronic energies; best shapes found; ±0.03 eV)

C1CN[Si@H]2NCC[C@H]2C1  0.00
C=C[C@H]1CCCN[Si@H]1N  0.30
C=CCC(C=C)[SiH](N)N  0.79
C=CCN[SiH](N)/C=C/C  1.01
C=C[C@@H](CC)[Si@H](N)N=C  1.22
C/C=C/CCCN[SiH]=N  1.94

COC(Br)C(C)C  0.00
CO[C@H](C)[C@H](C)Br  0.13
COC(C)CCBr  0.18